Calculated reactions, lowest barriers found (gas phase, no zero-point energy; ±0.4 kcal/mol)

reaction, reaction energy, barrier (kcal/mol)
C#C[C@H]1[C@H]2ON12 >> C#C/C=N/C=O  -76.0  10.1